Loss of acetaldehyde, calculated reaction energy (gas phase, no zero-point energy; products apart; closed-shell steps only; machine-learned potential, ±2 kJ/mol)

reaction energy in kJ/mol
- O=CCC(=O)CCS → CC=O.O=C1CCS1: 37
- C=CO/C(C)=N\CN → C=C=NCN.CC=O: 85
- CC(O)OCCBr → CC=O.OCCBr: 53
- C=C1OC(C)S/C1=C/F → C=C=C1SC1F.CC=O: 202
- CN[SiH](C)C(C)=O → C/N=[SiH]/C.CC=O: 199
- C#COC(C)(C=C)OCC → C#CO/C(C)=C/C.CC=O: 36